Loss of carbon dioxide, calculated (gas phase, electronic energies; products apart; closed-shell steps only; machine-learned potential, ±0.6 kcal/mol)

barrier, reaction energy in kcal/mol
O=C(O)N1C=C1O → O=C=O.OC1=NC1: 12.1, -41.2
C/C=C(\F)C(O)C(=O)O → CC/C(F)=C/O.O=C=O: 38.6, -7.5
CNOC(=O)OC(N)=O → CNOC(N)=O.O=C=O: 39.9, -14.5
C[C@H]1NCCC[C@@]1(P)C(=O)O → C[C@H]1NCCC[C@@H]1P.O=C=O: 75.8, -5.0
C/C=C(\F)C(O)C(=O)O → C/C=C(\F)CO.O=C=O: 77.4, -4.9